[R]C=C=O with methanol: calculated barriers against R (electronic energies, gas phase; relative to separate molecules; closed-shell steps only; lowest routes found)

R = methoxymethyl: CO.COCC=C=O → COCC(C)C(=O)O

| R | barrier (kcal/mol) | reaction energy (kcal/mol) |
|---|---|---|
| cyanomethyl | 59.0 ± 2.1 | -55.4 ± 0.6 |
| methoxymethyl | 63.0 ± 2.0 | -52.8 ± 0.3 |
| H | 64.4 ± 2.0 | -51.9 ± 0.2 |
| ethyl | 66.0 ± 2.0 | -53.6 ± 0.3 |
| trimethylsilyl | 68.7 ± 0.7 | -43.8 ± 0.6 |